Isomers by computed energy, kcal/mol (gas phase, no zero-point energy; best shapes found; ±0.6 kcal/mol)

C=C(NO)[C@@H]1CN[C@H](C)N1  0.0
C=C(NO)C(CN)/N=C\C  8.3
C=C([NH2+][O-])C(CN)/N=C\C  29.2

CC(=P)C(O)=C(C)C  0.0
CC1(C)CC(P)=C1O  1.8
C=C(P)C(O)=C(C)C  2.4
C=C1PC1(O)C(C)C  12.4

F/C=C1C(/C=P\F)=C/1N=C=S  0.0
C#CC(=C=C(F)PF)N=C=S  6.8
FC#CC(=C=CPF)N=C=S  17.5

C/C(C=O)=C\C=N  0.0
C/C(C=O)=C/C=N  2.0
COC1C=CC=N1  10.5
COC=C=CC=N  37.7
CO/C=C1/C=CN1  45.8